Isomers, calculated energies in kcal/mol (electronic energies, gas phase; best shapes found; machine-learned potential, ±0.6 kcal/mol)

| isomer | energy |
|---|---|
| C=C(C=O)C(N)=O | 0.0 |
| C=CC(=O)C(N)=O | 1.4 |
| NC(=O)[C@@]12C[C@@H]1O2 | 56.3 |
| N=C(O)[C@@]12C[C@@H]1O2 | 69.6 |

| isomer | energy |
|---|---|
| NCC1CCPC1 | 0.0 |
| CCP1CC1CN | 14.1 |
| CCP/C=C/CN | 18.1 |
| CC/P=C/CCN | 18.4 |
| CCPCC1CN1 | 28.4 |

| isomer | energy |
|---|---|
| CC(=O)N1NCCC1=O | 0.0 |
| CC(=O)OC1=NNCC1 | 12.2 |
| CC1(O)OC2=CCNN21 | 63.0 |

| isomer | energy |
|---|---|
| C/C=C1\N=CC1(O)OS | 0.0 |
| C[C@@H]1N2C=C(OS)[C@@]12O | 24.7 |
| CC=C=C(/C=N/O)OS | 32.1 |
| CC(O)C1=C(OS)C=N1 | 35.7 |
| C=CC1=C(OS)CN1O | 39.0 |
| C/C=C1/C(OS)=CN1O | 43.4 |

| isomer | energy |
|---|---|
| C=C(C)NC(C)(S)OC | 0.0 |
| COC(C)([S-])[NH+]=C(C)C | 12.9 |
| C=C(C)[NH2+]C(C)([S-])OC | 20.3 |

| isomer | energy |
|---|---|
| C=C(C)C(=O)C(=N)C=O | 0.0 |
| C=C(C)C(=O)C(=O)C=N | 0.8 |
| C=C(C)C(=O)[C@@]12N[C@@H]1O2 | 64.3 |

| isomer | energy |
|---|---|
| CCCCc1coc(=S)o1 | 0.0 |
| C[C@@H]1CCC2=CO[C@]1(S)O2 | 36.7 |
| CC1CC/C(=C/[O-])OC1=[SH+] | 40.0 |
| C[C@@H]1CCC(=O)[C@@H]2O[C@@]12S | 45.4 |

| isomer | energy |
|---|---|
| C=N/C=C/C=C(C)C | 0.0 |
| CC(C)=CC1C=NC1 | 11.3 |
| CC(C)[C@@H]1[C@@H]2C=N[C@@H]21 | 30.3 |

| isomer | energy |
|---|---|
| C=CSC(=C)C(C)=S | 0.0 |
| C=C1CC2S[S+]2[C-]1C | 1.2 |
| CC#CCCSC=S | 7.2 |
| C=C=C(C)SC1CS1 | 14.0 |
| C=C=C(C)SC(=C)S | 15.0 |
| C=C=C(C)SCC=S | 15.0 |

| isomer | energy |
|---|---|
| CCOC(=O)C(C)ON | 0.0 |
| CCO[C@@]1(O)NO[C@@H]1C | 21.0 |
| CCO/C(O)=C(/C)ON | 28.4 |